[1,5] hydrogen shift, calculated barrier and reaction energy (electronic energies, gas phase; closed-shell steps only; machine-learned potential, ±0.6 kcal/mol)

barrier, reaction energy in kcal/mol
- CCS/N=N/C(C)=C1/CN1 → CCSN/N=C(/C)C1=NC1: 22, -3
- C=C=C1CCS/C1=C/C → C=CC1=C(C=C)SCC1: 28, -17
- CC1=NC=C(N)C1C(C)C → CC1=C(C(C)C)C(N)C=N1: 35, 6
- CC1=C(Br)CC(F)=C1 → CC1=CC(F)C=C1Br: 38, 4
- C=C/N=C(\C)C1CO1 → C=C(/N=C\C)C1CO1: 42, 3
- C=C=C1CCS/C1=C/C → C#CC1=C(CC)SCC1: 48, -3
- CC1=C(N)C(C)CN=C1 → CC1=CNCC(C)=C1N: 49, 6
- OC1=CC=CCO1 → OC1C=CC=CO1: 49, -1
- C=C(F)SC1=CC1 → C[C-](F)[S+]=C1C=C1: 52, 42
- C=NC1=CNCC1=O → C=NC1=C(O)CN=C1: 108, 7